Loss of water, calculated reaction energy and barrier (electronic energies, gas phase; products apart; closed-shell steps only; from a machine-learned potential, ±0.4 kcal/mol)

(reaction energy, barrier; kcal/mol)
OCCB(O)O | O.OB1CCO1 | +24.2 | 43.2
CCC(O)CC(F)(F)F | C/C=C\CC(F)(F)F.O | +14.1 | 74.3
CC(O)CC#N | C=CCC#N.O | +16.7 | 73.8
CC(O)C(F)F | C=CC(F)F.O | +17.4 | 74.6
C#CCCC(O)COC | C#CC/C=C/COC.O | +16.5 | 76.8
COCC(O)N(C)C | CO/C=C/N(C)C.O | +14.1 | 54.5